Computed reactions, easiest found (electronic energies, gas phase; products apart; machine-learned potential)

reactant: CO/C(=C\Cl)P1C=CS[SiH]1C
product: CO[SiH](C)S/C=C\P=C=CCl
barrier: 38 ± 1 kcal/mol
reaction energy: 4 ± 1 kcal/mol

reactant: CO/C(=C\Cl)P1C=CS[SiH]1C
product: CO/C(=C\Cl)P1=CCS[Si]=1C
barrier: 67 ± 1 kcal/mol
reaction energy: 47 ± 2 kcal/mol

reactant: CO/C(=C\Cl)P1C=CS[SiH]1C
product: CO/C(=C\Cl)[Si]1(C)PC=CS1
barrier: 68 ± 2 kcal/mol
reaction energy: -4 ± 1 kcal/mol

reactant: CO/C(=C\Cl)P1C=CS[SiH]1C
product: COP1(=C=CCl)C=CS[SiH]1C
barrier: 78 ± 1 kcal/mol
reaction energy: 19 ± 1 kcal/mol

reactant: CO/C(=C\Cl)P1C=CS[SiH]1C
product: COP1/C(=C\Cl)C=CS[SiH]1C
barrier: 80 ± 1 kcal/mol
reaction energy: -12 ± 1 kcal/mol

reactant: CO/C(=C\Cl)P1C=CS[SiH]1C
product: COC#CCl.C[SiH]1P=CCS1
barrier: 81 ± 1 kcal/mol
reaction energy: 58 ± 1 kcal/mol